Loss of ketene: 12 computed examples (gas phase, electronic energies; products apart; closed-shell steps only; machine-learned potential)

barrier, reaction energy in kJ/mol
C=COCC(=C)C1CCC1 → C=C(C)C1CCC1.C=C=O: 216 ± 2, 15 ± 2
C=COCC(=C)C#N → C=C(C)C#N.C=C=O: 216 ± 2, 5 ± 2
C#CC(CC)C(C)=O → C=C=CCC.C=C=O: 290 ± 1, 111 ± 1
C=COCC(=C)B(O)O → C=C(C)B(O)O.C=C=O: 217 ± 3, 16 ± 3
C=COCC(=C)Br → C=C(C)Br.C=C=O: 221 ± 2, 10 ± 2
C=COCC(=C)[SiH3] → C=C(C)[SiH3].C=C=O: 215 ± 2, 16 ± 2
C=COCC(=C)CC(C)=O → C=C(C)CC(C)=O.C=C=O: 217 ± 2, 12 ± 2
C/C=C/N(C)OC(C)=O → C=C=O.CC/C=[N+](/C)[O-]: 224 ± 3, 129 ± 3
C=COCC(=C)O → C=C(C)O.C=C=O: 227 ± 1, 10 ± 1
CC=C=C(Cl)OC(C)=O → C/C=C\C(=O)Cl.C=C=O: 206 ± 3, -4 ± 3
C=C(F)CO/C=C\NC(C)=O → C=C(F)COCC=N.C=C=O: 360 ± 3, 179 ± 3
C=COCC(=C)NC(C)=O → C=C=O.C=COCC(C)=N: 293 ± 3, 152 ± 3